Easiest reactions found, calculated (electronic energies, gas phase; products apart, ions in contact; machine-learned potential)

CC(=O)N/C=C\CCF

| product | barrier (kcal/mol) | reaction energy (kcal/mol) | kind |
|---|---|---|---|
| C/C(O)=N\C=C/CCF | 50 ± 1 | 13 ± 1 | [1,3] hydrogen shift |
| C=C/C=C\NC(C)=O.F | 66 ± 1 | 10 ± 1 | loss of hydrogen fluoride |
| C=C(O)N/C=C\CCF | 71 ± 1 | 26 ± 1 | [1,3] hydrogen shift |
| C=C/C=N/C(C)=O.CF | 79 ± 1 | 32 ± 1 | loss of fluoromethane |
| C.O=C=N/C=C\CCF | 88 ± 1 | 17 ± 1 | loss of methane |
| C[C@H]1N=C[C@@H](CCF)O1 | 95 ± 2 | 13 ± 1 |  |


N/C=C\CBr

| product | barrier (kcal/mol) | reaction energy (kcal/mol) | kind |
|---|---|---|---|
| C=CC=[NH2+].[Br-] | 15 ± 1 | 12 ± 1 | dissociation |
| N=C/C=C\Br.[H][H] | 75 ± 1 | 36 ± 1 | loss of hydrogen |


C/C=C/OOC

| product | barrier (kcal/mol) | reaction energy (kcal/mol) | kind |
|---|---|---|---|
| C=O.CCC=O | 13 ± 1 | -55 ± 1 | loss of formaldehyde |